[1,4] shift of a group, calculated (electronic energies, gas phase; closed-shell steps only; machine-learned potential)

(barrier, reaction energy; kJ/mol)
CC/C(S[SiH2]C)=C(\C)N=O | CCC(=S)/C(C)=[N+](/[O-])[SiH2]C | 28 ± 3 | 4 ± 3
C[Si-](C)(C)(/C=C/C=O)OO | C[Si](C)(C)/C=C/C([O-])OO | 104 ± 3 | 14 ± 3
O=C(Cl)O/N=C1\CO1 | O=C(Cl)[O+]1CC([O-])=N1 | 156 ± 2 | 89 ± 3
[BH3-][O+](C)CC(N)=O | [BH3-]OCC(=[NH2+])OC | 247 ± 2 | 108 ± 2
C=COCC(=O)O | [CH2-]/[O+]=C\CC(=O)O | 251 ± 2 | 197 ± 1
C=COCS | [CH2-]/[O+]=C/CS | 298 ± 8 | 210 ± 1
O/C=C/OCF | [CH2-]/[O+]=C\C(O)F | 304 ± 2 | 184 ± 2
COC[C@](C)(CN)[C@@H]1C=N1 | COCC1(C)C=N[CH-][NH2+]C1 | 307 ± 3 | 66 ± 3
C=COCC | [CH2-]/[O+]=C\CC | 381 ± 1 | 216 ± 1